Substituent effects on [R]CC=N with dimethylamine (addition), calculated (gas phase, electronic energies; relative to separate molecules; lowest routes found; ±0.6 kcal/mol)

R = trifluoromethyl: CNC.N=CCC(F)(F)F → CN(C)C(N)CC(F)(F)F

R,barrier / kcal/mol,reaction energy / kcal/mol
aminomethyl,39.5,-14.8
trifluoromethyl,36.8,-17.8
H,36.3,-17.1
methylsulfinyl,33.6,-17.6
amino,34.6,-17.4
methoxy,37.7,-17.7